Loss of methane: 15 computed examples (electronic energies, gas phase; products apart, ions in contact; closed-shell steps only; machine-learned potential)

(barrier, reaction energy; kJ/mol)
C=C=C(N)CNCC → C.C=C=C(N)CN=C: 365 ± 9, 66 ± 2
C=C(C)[C@H](CS)[C@](C)(S)OC → C.C=C(C)C(CS)C(=S)OC: 361 ± 3, 10 ± 3
CC([O-])(CBr)CC#N → C.N#C/C=C(\[O-])CBr: 240 ± 2, -31 ± 2
C[C@H]1CC(C)(C)C[C@@]1(C)O → C.CC1CC(C)(C)CC1=O: 370 ± 2, 25 ± 2
COC1(C)OC=NC1(C)C → C.C=C(C)/N=C\OC(C)=O: 393 ± 3, 43 ± 3
C=CC#CCC(C)(N)N → C.C=CC#CCC(=N)N: 383 ± 3, 35 ± 3
CC(C)[C@H](C)[C@@H](C)O → C.CC(C)C(C)C=O: 379 ± 1, 40 ± 1
C/N=C1/C(C)=COC1C → C.C=Nc1cocc1C: 316 ± 3, 64 ± 3
CC1(O)C=CCOC1=N → C.N=c1occcc1O: 304 ± 3, 11 ± 3
C/N=C/C(C)(C)C(C)N → C.C/N=C/C(C)(C)C=N: 363 ± 9, 68 ± 3
CC(C)(C)[OH+]CB(O)O → C.CC(C)=[O+]CB(O)O: 276 ± 3, 26 ± 3
CCOC(=O)C(Cl)(Cl)C(C)N → C.CCOC(=O)C(Cl)(Cl)C=N: 363 ± 9, 94 ± 3
C=CN(C)CC1(C)CNC=N1 → C.C=CN(C)CC1=NC=NC1: 336 ± 3, 62 ± 3
C=CN/C(F)=C(\CC)C[SiH3] → C.C=C/N=C(\F)C(=C)C[SiH3]: 278 ± 3, 30 ± 3
CC1NC(=O)C(=C=NN)O1 → C.NN=C=C1OC=NC1=O: 404 ± 3, 66 ± 3